Reactions found by calculation (gas phase, no zero-point energy; reactants and products apart; from a machine-learned potential)

O=C/[CH:2]=[CH:1]\CCl.O[BH2:3]>>O=C[CH:2]([CH2:1]CCl)[BH:3]O
broken B3-H4; formed C1-H4, C2-B3
Ea = 13.3 ± 0.6 kcal/mol; energy change -35.0 ± 0.6 kcal/mol

O=C/[CH:2]=[CH:1]\CCl.O[BH2:3]>>O=C[CH2:2][CH:1](CCl)[BH:3]O
broken B3-H4; formed C1-B3, C2-H4
Ea = 18.5 ± 0.6 kcal/mol; energy change -37.7 ± 0.6 kcal/mol

ClC/[CH:1]=C\C=[O:2].O[BH2:3]>>O[BH:3][O:2]/C=C\[CH2:1]CCl
broken B3-H4; formed C1-H4, O2-B3
Ea = 19.9 ± 0.6 kcal/mol; energy change -57.4 ± 0.6 kcal/mol

B[OH:3].O=C/[CH:2]=[CH:1]\CCl>>B[O:3][CH:2](C=O)[CH2:1]CCl
broken O3-H4; formed C1-H4, C2-O3
Ea = 57.0 ± 0.6 kcal/mol; energy change -13.2 ± 0.6 kcal/mol

C[SH:3].FC(F)(F)O/C=C/[CH:1]=[O:2]>>C[S:3][CH:1](/C=C/OC(F)(F)F)[OH:2]
broken S3-H4; formed C1-S3, O2-H4
Ea = 36.5 ± 0.8 kcal/mol; energy change -12.6 ± 0.8 kcal/mol

C[SH:3].O=C/[CH:2]=[CH:1]/OC(F)(F)F>>C[S:3][CH:1](OC(F)(F)F)[CH2:2]C=O
broken S3-H4; formed C1-S3, C2-H4
Ea = 47.0 ± 0.8 kcal/mol; energy change -19.7 ± 0.8 kcal/mol

C[SH:3].O=C/[CH:2]=[CH:1]/OC(F)(F)F>>C[S:3][CH:2](C=O)[CH2:1]OC(F)(F)F
broken S3-H4; formed C1-H4, C2-S3
Ea = 53.6 ± 0.8 kcal/mol; energy change -20.4 ± 0.8 kcal/mol

CC(C=[CH2:3])=[CH2:2].CN(C)[CH2:1]N>>C/C(=C/[CH3:3])[CH2:2][CH:1](N)N(C)C
broken C1-H4; formed C1-C2, H4-C3
Ea = 48.7 ± 2.1 kcal/mol; energy change -22.8 ± 0.7 kcal/mol

CS(=O)CN.[NH2:1][OH:2]>>CS(=O)CN.[NH3+:1][O-:2]
broken O2-H3; formed N1-H3
Ea = 29.0 ± 0.5 kcal/mol; energy change 24.5 ± 0.5 kcal/mol